[3,3] sigmatropic shift: 6 computed examples (gas phase, no zero-point energy; closed-shell steps only; ±0.6 kcal/mol)

reaction energy in kcal/mol
C=CC1(ON=C)CC1>>O=NCCC=C1CC1  14.6
CON/C(=C\O)SC(N)=C=O>>CONC(=S)C(O)OC#CN  23.5
CC1(N=N)CC=C(O)C1>>C=CC1(O)CC(C)=NN1  -6.8
CC1(N=N)CC=C(O)C1>>C=C(O)C1CC(C)=NN1  -10.0
C=C1NOC(=C)C1(C)Cl>>CC1(Cl)C(=N)CCC1=O  -58.9
C=CC1CCC=CS1>>S=CC1CC=CCC1  -1.4